Loss of nitrogen: 5 computed examples (gas phase, no zero-point energy; products apart; machine-learned potential)

reaction energy, barrier in eV
CC1=C(F)[C@H](O)C[C@]1(S)N=N | CC1=C(S)C[C@@H](O)[C@@H]1F.N#N | -2.43 ± 0.03 | 0.70 ± 0.03
CC(C)(O)/N=C/N=N | N#N.[CH]NC(C)(C)O | -0.79 ± 0.02 | 1.14 ± 0.02
C=NN/C(C)=N\N=N | C=NNC(C)=N.N#N | -3.03 ± 0.03 | 1.18 ± 0.03
C=C/N=N\C(=S)C(=N)N | C=CC(=S)C(=N)N.N#N | -2.69 ± 0.03 | 2.31 ± 0.03
CC1(N=N)CCCC1 | CC1CCCC1.N#N | -2.17 ± 0.02 | 2.35 ± 0.09